Easiest reactions found, calculated (gas phase, electronic energies; products apart; closed-shell steps only; from a machine-learned potential, ±0.8 kcal/mol)

**CC(=O)NC1=CC1CC(=O)O**
* CC(=O)/N=C1/[C@@H]2CC(O)(O)[C@H]12, activation energy 56.5 kcal/mol, reaction energy +26.5 kcal/mol
* CC(=O)N=C=CCCC(=O)O, activation energy 75.2 kcal/mol, reaction energy -14.4 kcal/mol
* CC(=O)NC1=CC1C.O=C=O, activation energy 78.7 kcal/mol, reaction energy -1.0 kcal/mol
* CC(=O)/N=C\C=C/CC(=O)O, activation energy 80.8 kcal/mol, reaction energy -21.0 kcal/mol
* C.O=C=NC1=CC1CC(=O)O, activation energy 89.0 kcal/mol, reaction energy +21.1 kcal/mol